Lowest calculated barriers found (gas phase, no zero-point energy; products apart; closed-shell steps only)

C/C(CO)=N/O
  C=C(C)N=O.O   energy change 24.5 ± 0.4 kcal/mol   barrier 49.8 ± 0.4 kcal/mol
  C/C(CO)=[NH+]/[O-]   energy change 8.4 ± 0.4 kcal/mol   barrier 54.1 ± 0.4 kcal/mol
  C/C(=C/O)N=O.[H][H]   energy change 40.0 ± 0.4 kcal/mol   barrier 70.1 ± 0.4 kcal/mol
  CC1(NO)CO1   energy change 22.7 ± 0.4 kcal/mol   barrier 76.5 ± 0.5 kcal/mol
  CC(CO)N=O   energy change 17.4 ± 0.4 kcal/mol   barrier 80.3 ± 0.4 kcal/mol
  C/C=N/O.C=O   energy change 21.6 ± 0.4 kcal/mol   barrier 97.2 ± 0.5 kcal/mol

O/N=C\CC1CO1
  CC(=O)C/C=N\O   energy change -29.3 ± 0.5 kcal/mol   barrier 62.0 ± 2.1 kcal/mol
  O=CCC/C=N\O   energy change -23.2 ± 0.5 kcal/mol   barrier 62.2 ± 2.1 kcal/mol

O=[N+]([O-])C/C([SiH3])=N/O
  N#CC[N+](=O)[O-].O[SiH3]   energy change -43.2 ± 0.6 kcal/mol   barrier 31.2 ± 0.6 kcal/mol
  C=C([SiH3])N(O)ON=O   energy change 39.2 ± 0.6 kcal/mol   barrier 56.5 ± 0.7 kcal/mol
  O=NOC/C([SiH3])=N/O   energy change 2.5 ± 0.6 kcal/mol   barrier 62.6 ± 0.6 kcal/mol
  C=C([SiH3])N=O.O=NO   energy change 34.9 ± 0.6 kcal/mol   barrier 65.4 ± 0.6 kcal/mol
  [O-]/[N+](O)=C\C([SiH3])=N\O   energy change 9.2 ± 0.6 kcal/mol   barrier 66.6 ± 0.6 kcal/mol
  [O-]/[N+](O)=C/C([SiH3])=N/O   energy change 10.4 ± 0.6 kcal/mol   barrier 67.8 ± 0.6 kcal/mol

NC/C(=N/O)C1CCC1
  C=C.C=C/C(CN)=N\O   energy change 21.1 ± 0.6 kcal/mol   barrier 55.9 ± 2.1 kcal/mol
  CC/C=C/C(CN)=N\O   energy change -7.8 ± 0.6 kcal/mol   barrier 69.4 ± 2.1 kcal/mol
  NCC(N=O)C1CCC1   energy change 17.2 ± 0.6 kcal/mol   barrier 82.8 ± 0.6 kcal/mol

C=C/C(Cc1ccco1)=N/O
  O/N=C1\C[C@]23C=C[C@H](C[C@@H]12)O3   energy change 24.9 ± 0.8 kcal/mol   barrier 45.9 ± 0.8 kcal/mol
  C=C[C@]1(N=O)C[C@@]12CC=CO2   energy change 43.8 ± 0.8 kcal/mol   barrier 50.2 ± 0.8 kcal/mol

N#CC/C(=N/O)c1ccccc1
  N#CC/C(N=O)=C1\C=CC=CC1   energy change 39.8 ± 2.2 kcal/mol   barrier 48.3 ± 0.9 kcal/mol
  N#CC/C(=[NH+]/[O-])c1ccccc1   energy change 8.6 ± 0.9 kcal/mol   barrier 55.9 ± 0.8 kcal/mol
  N#CCC#N.Oc1ccccc1   energy change -15.2 ± 0.8 kcal/mol   barrier 72.9 ± 2.2 kcal/mol

COC(=O)C/C=N/O
  COC(=O)C/C=[NH+]/[O-]   energy change 11.6 ± 0.6 kcal/mol   barrier 58.3 ± 0.6 kcal/mol
  COC(=O)/C=C/NO   energy change 7.6 ± 0.6 kcal/mol   barrier 62.2 ± 0.6 kcal/mol
  COC(=O)CC#N.O   energy change -29.1 ± 0.6 kcal/mol   barrier 63.0 ± 0.6 kcal/mol
  COC(=O)CCN=O   energy change 13.8 ± 0.6 kcal/mol   barrier 75.4 ± 0.6 kcal/mol

CC/C(CC(N)=O)=N/O
  CCC1=NOC(N)(O)C1   energy change 9.0 ± 0.6 kcal/mol   barrier 40.6 ± 0.6 kcal/mol
  CC/C(CC(=N)O)=N/O   energy change 13.7 ± 0.6 kcal/mol   barrier 47.8 ± 0.6 kcal/mol
  CCC(/C=C(\N)O)=N/O   energy change 20.3 ± 0.6 kcal/mol   barrier 64.0 ± 0.6 kcal/mol
  C/C=C(\CC(N)=O)NO   energy change 15.0 ± 0.6 kcal/mol   barrier 67.9 ± 0.6 kcal/mol
  CC(N)=O.CCC#[N+][O-]   energy change 34.8 ± 0.6 kcal/mol   barrier 75.9 ± 0.6 kcal/mol
  C=C(N)O.CC=C=NO   energy change 67.5 ± 0.6 kcal/mol   barrier 80.1 ± 0.6 kcal/mol

O=[N+]([O-])C/C=N\O
  [O-]/[N+](O)=C\C=N/O   energy change 6.8 ± 0.5 kcal/mol   barrier 60.8 ± 0.5 kcal/mol
  O=NOC/C=N\O   energy change 1.7 ± 0.5 kcal/mol   barrier 64.8 ± 0.6 kcal/mol
  C=C=NO.O=NO   energy change 31.0 ± 0.5 kcal/mol   barrier 67.8 ± 0.5 kcal/mol
  N#CCO.O=NO   energy change -23.7 ± 0.5 kcal/mol   barrier 83.3 ± 0.5 kcal/mol

CC(=O)CC/C(CCO)=N/O
  C=C(CCC(C)=O)NO.C=O   energy change 31.3 ± 0.8 kcal/mol   barrier 52.1 ± 0.8 kcal/mol
  C/C(O)=C\C/C(CCO)=N/O   energy change 11.2 ± 0.8 kcal/mol   barrier 67.9 ± 0.8 kcal/mol
  C=C(O)CC/C(CCO)=N/O   energy change 12.3 ± 0.8 kcal/mol   barrier 68.2 ± 0.8 kcal/mol
  C=C(CCC(C)=O)N=O.CO   energy change 39.5 ± 0.8 kcal/mol   barrier 78.3 ± 0.8 kcal/mol
  C=O.CC(=O)CC/C(C)=N/O   energy change 17.5 ± 0.8 kcal/mol   barrier 89.8 ± 0.8 kcal/mol
  C=C=O.CC/C(CCO)=N/O   energy change 28.5 ± 0.8 kcal/mol   barrier 91.7 ± 0.8 kcal/mol

C/C(=N/O)C(F)(F)F
  CC(N=O)=C(F)F.F   energy change 37.5 ± 0.6 kcal/mol   barrier 55.2 ± 0.6 kcal/mol

CCC/C(=N\O)C(=O)OC
  CCC/C([NH+]=O)=C(\[O-])OC   energy change 4.8 ± 0.7 kcal/mol   barrier 54.5 ± 0.7 kcal/mol
  C=C(N=O)C(=O)OC.CC   energy change 42.3 ± 0.7 kcal/mol   barrier 78.2 ± 0.7 kcal/mol
  CCCC(N=O)C(=O)OC   energy change 18.0 ± 0.7 kcal/mol   barrier 79.1 ± 0.7 kcal/mol
  CCC.COC([O-])=C=[N+]=O   energy change 37.6 ± 0.7 kcal/mol   barrier 81.3 ± 0.7 kcal/mol
  CCCO.COC(=O)C#N   energy change -6.5 ± 0.7 kcal/mol   barrier 97.8 ± 0.7 kcal/mol
  C=O.CCC/C([C]O)=N\O   energy change 84.4 ± 0.7 kcal/mol   barrier 105.4 ± 0.7 kcal/mol